Loss of acetylene: 6 computed examples (gas phase, no zero-point energy; products apart; closed-shell steps only; machine-learned potential)

(barrier, reaction energy; kcal/mol)
C=CCCC(C=C)C=C>>C#C.C=CCC/C=C\C  71.3 ± 0.4  37.8 ± 0.4
C=COC#CC(N)(S)C=C>>C#C.C=CC(N)(S)C=C=O  45.5 ± 0.7  -1.0 ± 0.7
C#CC1(C)CC=CC1>>C#C.C=C1CC=CC1  102.0 ± 0.3  28.2 ± 0.3
C=CCCC(C=C)S(C)=O>>C#C.C=CCC[CH-][S+](C)O  102.7 ± 0.7  65.9 ± 0.7
C=CC(C)(C)C(C)(C)C>>C#C.CC(C)C(C)(C)C  109.0 ± 2.0  36.7 ± 0.4
C#CCCCC(Br)c1cccs1>>C#C.C=CCC(Br)c1cccs1  114.8 ± 0.9  29.4 ± 0.8